Calculated reaction energies (gas phase, electronic energies; products apart; closed-shell steps only; ±3 kJ/mol)

reaction, reaction energy (kJ/mol)
CCNC(CCO)C(C)=O>>C/C(O)=C/CCO.CC=N,97
CCNC(CCO)C(C)=O>>CCN1[C@H](CCO)[C@@]1(C)O,88
CCNC(CCO)C(C)=O>>C=C.CC(=O)C(N)CCO,75
CCNC(CCO)C(C)=O>>C.CCNC1CCOC1=O,-21
CCNC(CCO)C(C)=O>>C=CC(NCC)C(C)=O.O,56
CCNC(CCO)C(C)=O>>CCNCCCOC(C)=O,-44
CCNC(CCO)C(C)=O>>C=O.CCNC(C)C(C)=O,78
CCNC(CCO)C(C)=O>>CC/N=C/C(C)=O.CCO,70
CCNC(CCO)C(C)=O>>CC/N=C\C(C)=O.CCO,97